Reactions found by calculation (gas phase, electronic energies; reactants and products apart; closed-shell steps only; from a machine-learned potential)

reactant: O=[C:2]1CN=[CH:1]1.OC1NSC[NH:3]1
product: O=[C:2](CN=[CH2:1])[N:3]1CSNC1O
bonds: broken C1–C2, N3–H4; formed C1–H4, C2–N3
barrier: 43 ± 1 kcal/mol
reaction energy: -40 ± 1 kcal/mol

reactant: C1NC([OH:3])NS1.O=[C:2]1CN=[CH:1]1
product: O=[C:2](CN=[CH2:1])[O:3]C1NCSN1
bonds: broken C1–C2, O3–H4; formed C1–H4, C2–O3
barrier: 51 ± 1 kcal/mol
reaction energy: -35 ± 1 kcal/mol

reactant: CCO[CH:1]1[S:2][S:3]1
product: CCO[C:1]([SH:2])=[S:3]
bonds: broken C1–H4, S2–S3; formed S2–H4
barrier: 52 ± 2 kcal/mol
reaction energy: -14 ± 1 kcal/mol

reactant: CC[O:1][CH:2]1[S:3][S:4]1
product: CC[O:1][S:3][CH:2]=[S:4]
bonds: broken O1–C2, S3–S4; formed O1–S3
barrier: 75 ± 2 kcal/mol
reaction energy: 7 ± 1 kcal/mol

reactant: C/C=N/N=[CH:3]/[CH3:2].CCC1=CC1[SH:1]
product: C/C=N/N=[CH:3]/[S:1]C1C=C1CC.[CH4:2]
bonds: broken S1–H4, C2–C3; formed S1–C3, H4–C2
barrier: 93 ± 1 kcal/mol
reaction energy: -5 ± 1 kcal/mol